Hydrogen shift, calculated barrier (electronic energies, gas phase; closed-shell steps only; machine-learned potential, ±0.6 kcal/mol)

barrier in kcal/mol
O/C=C1/C=CC=[O+]1>>O=Cc1ccc[oH+]1  38
OC1=C(Br)C=COC1>>OC1=C(Br)CC=[O+][CH-]1  59
OCC(O)N1CCCN1>>OCC(O)[NH+]1CC[CH-]N1  81
C[C@H]1CN[C@H]1N>>C[C-]1C[NH2+]C1N  83
CC1=N[C@H](F)[C@H]([SiH3])CN1>>CC1=NC(F)[C-]([SiH3])C[NH2+]1  72
CC1=C[C@H]2NC[C@@H]1O2>>CC1=[C-][C@H]2[NH2+]C[C@@H]1O2  76
CN1CCPC1=C=N>>C[NH+]1CCP=C1[C-]=N  50
C[C@H]1C[C@H](Cl)CN1>>CC1C[C-](Cl)C[NH2+]1  72
C[C@H]1NC(=S)[C@@](C)(Cl)C1=N>>CC1=[NH+][C@@H]([S-])[C@@](C)(Cl)C1=N  83
C=C1C(C)CN(C)N1S>>C=C1[C-](C)C[NH+](C)N1S  68
CCCN1BOCS1>>CCCN1[BH2-]OC=[S+]1  71